Isomers, calculated energies in kJ/mol (gas phase, no zero-point energy; best shapes found; ±2 kJ/mol)

isomer,energy
C[Si](C)(C)C(=O)C[N+](=O)[O-],0
C[Si](C)(C)C(=O)/C=[N+](/[O-])O,12
C=[N+]([O-])OC(=O)[Si](C)(C)C,27

---

isomer,energy
C=C/C(Br)=C(/F)Cl,0
C=C(Br)/C=C(\F)Cl,3
FC1(Cl)CC=C1Br,11

---

isomer,energy
O=C1CC(O)CS1,0
CC(=O)CC(=O)S,23
O=CCCC(=O)S,40
C=CCOC(=O)S,71
O=C(S)/C=C/CO,89
O=C(S)CC1CO1,141
OC(=S)CC1CO1,151
C=C(S)OCC=O,170
O/C(S)=C\C1CO1,198
O/C(S)=C/C1CO1,213

---

isomer,energy
Cc1noc(O)c1ON,0
C/C(=N/O)C(=C=O)ON,96
C/C(N=O)=C(/C=O)ON,130